Easiest reactions found, calculated (gas phase, no zero-point energy; products apart; closed-shell steps only)

**N#CC1(F)ONS1**
→ N#CC(=O)F.N=S: activation energy 110 ± 9 kJ/mol, energy change -102 ± 9 kJ/mol  (retro-[2+2] cycloaddition)
→ N#CC(F)=S.N=O: activation energy 170 ± 2 kJ/mol, energy change 43 ± 2 kJ/mol  (retro-[2+2] cycloaddition)
→ N=C=C(F)SN=O: activation energy 267 ± 9 kJ/mol, energy change 33 ± 2 kJ/mol

**C=C=C[C@@]1(N)C[C@@H]1F**
→ C=C=CC(=N)C(C)F: activation energy 183 ± 2 kJ/mol, energy change -93 ± 2 kJ/mol
→ C#C/C=C(/N)CCF: activation energy 191 ± 9 kJ/mol, energy change -81 ± 2 kJ/mol
→ C=C=C/C(N)=C(\C)F: activation energy 247 ± 2 kJ/mol, energy change -83 ± 2 kJ/mol
→ C=C=CC1(N)C=C1.F: activation energy 315 ± 2 kJ/mol, energy change 136 ± 2 kJ/mol  (loss of hydrogen fluoride)

**OC1(F)CCB([SiH3])C1**
→ C=C(F)CCB(O)[SiH3]: activation energy 104 ± 2 kJ/mol, energy change -63 ± 2 kJ/mol
→ F.O=C1CCB([SiH3])C1: activation energy 165 ± 2 kJ/mol, energy change 38 ± 2 kJ/mol  (loss of hydrogen fluoride)
→ F.OC1=CB([SiH3])CC1: activation energy 180 ± 3 kJ/mol, energy change 25 ± 2 kJ/mol  (loss of hydrogen fluoride)
→ FC1=CB([SiH3])CC1.O: activation energy 236 ± 2 kJ/mol, energy change 51 ± 2 kJ/mol  (loss of water)

**N#C[C@@]1(NN)C=C[C@@]1(Cl)C=S**
→ N#C/C(=C\C=C(/Cl)C=S)NN: activation energy 63 ± 3 kJ/mol, energy change -91 ± 3 kJ/mol  (ring opening)
→ N#C/C(=C/C=C(/Cl)C=S)NN: activation energy 81 ± 3 kJ/mol, energy change -67 ± 3 kJ/mol  (ring opening)
→ N#C[C@@]12NN[C@@H]1C[C@@]2(Cl)C=S: activation energy 315 ± 3 kJ/mol, energy change 17 ± 3 kJ/mol

**C=C(CC)/N=C(\N)CC**
→ CCC(=N)/N=C(\C)CC: activation energy 130 ± 3 kJ/mol, energy change 0 ± 3 kJ/mol  ([1,5] hydrogen shift)
→ C=C(CC)N/C(N)=C\C: activation energy 277 ± 3 kJ/mol, energy change 50 ± 3 kJ/mol  ([1,3] hydrogen shift)
→ C=C.C=C=NC(N)CC: activation energy 317 ± 3 kJ/mol, energy change 193 ± 3 kJ/mol  (loss of ethylene)
→ C=C(CC)[N-]/C([NH3+])=C/C: activation energy 340 ± 3 kJ/mol, energy change 215 ± 3 kJ/mol  ([1,3] hydrogen shift)

**C/C=C(/N)N(C)C=O**
→ C/N=C(\N)C(C)C=O: activation energy 171 ± 2 kJ/mol, energy change 9 ± 2 kJ/mol  ([1,3] shift of a group)
→ C/N=C/O.CC=C=N: activation energy 212 ± 2 kJ/mol, energy change 163 ± 2 kJ/mol
→ C/C=C(/[NH-])[NH+](C)C=O: activation energy 261 ± 2 kJ/mol, energy change 240 ± 2 kJ/mol  ([1,3] hydrogen shift)
→ C=C[C@@]1(N)[C@@H](O)N1C: activation energy 265 ± 3 kJ/mol, energy change 153 ± 2 kJ/mol
→ C/N=C\O.CC=C=N: activation energy 273 ± 2 kJ/mol, energy change 178 ± 2 kJ/mol
→ C=C/C(N)=N\C.C=O: activation energy 324 ± 3 kJ/mol, energy change 151 ± 2 kJ/mol  (loss of formaldehyde)
→ CC1OCN(C)C1=N: activation energy 379 ± 2 kJ/mol, energy change 21 ± 2 kJ/mol

**CC1=C[C@@H](Br)[C@]2(F)C(=O)O[C@H]12**
→ CC1=CC(Br)C(F)=C1.O=C=O: activation energy 154 ± 3 kJ/mol, energy change -70 ± 3 kJ/mol  (retro-[2+2] cycloaddition)
→ CC1=CC(F)(C(=O)O)C(Br)=C1: activation energy 220 ± 3 kJ/mol, energy change -23 ± 3 kJ/mol
→ CC1=COC(=O)C(F)=C(Br)C1: activation energy 306 ± 3 kJ/mol, energy change 39 ± 3 kJ/mol

**CC1(Br)NC=CN[Si](C)(C)O1**
→ C/C(Br)=N/C=C\N[Si](C)(C)O: activation energy 187 ± 3 kJ/mol, energy change -12 ± 3 kJ/mol
→ C[SiH](C)OC(C)(Br)/N=C/C=N: activation energy 338 ± 4 kJ/mol, energy change 160 ± 3 kJ/mol

**C=C(CC)OC(=O)CCl**
→ C#CCC.O=C(O)CCl: activation energy 235 ± 3 kJ/mol, energy change 114 ± 3 kJ/mol
→ CCC(C)=O.O=C=CCl: activation energy 249 ± 3 kJ/mol, energy change 113 ± 3 kJ/mol
→ C=C=CC.O=C(O)CCl: activation energy 249 ± 3 kJ/mol, energy change 112 ± 3 kJ/mol
→ C=C(CC)O/C(O)=C\Cl: activation energy 295 ± 3 kJ/mol, energy change 97 ± 3 kJ/mol  ([1,3] hydrogen shift)
→ C=C(O)CC.O=C=CCl: activation energy 308 ± 3 kJ/mol, energy change 162 ± 3 kJ/mol
→ C/C=C1/COC(CCl)O1: activation energy 366 ± 3 kJ/mol, energy change 53 ± 3 kJ/mol

**O=CC1=CC(O)(O)OC1**
→ O=C/C(=C/C(=O)O)CO: activation energy 153 ± 2 kJ/mol, energy change -29 ± 2 kJ/mol
→ O.O=CC1=CC(=O)OC1: activation energy 167 ± 2 kJ/mol, energy change -13 ± 2 kJ/mol  (loss of water)
→ O.O=Cc1coc(O)c1: activation energy 267 ± 2 kJ/mol, energy change 32 ± 2 kJ/mol  (loss of water)
→ C=C(C=O)COC(=O)O: activation energy 292 ± 2 kJ/mol, energy change -47 ± 2 kJ/mol
→ O=CC(C=O)C=C(O)O: activation energy 301 ± 2 kJ/mol, energy change 45 ± 2 kJ/mol
→ O=C[C@@H]1CO[C@@]2(O)O[C@@H]12: activation energy 323 ± 2 kJ/mol, energy change 94 ± 2 kJ/mol

**CCC(=S)[C@@](C)(C[SiH3])[C@H](C)O**
→ CC[C-]1[SH+]OC(C)C1(C)C[SiH3]: activation energy 265 ± 3 kJ/mol, energy change 221 ± 3 kJ/mol

**CCCC(=C=C=O)CC**
→ C=CC.CCC#CC=O: activation energy 239 ± 2 kJ/mol, energy change 118 ± 2 kJ/mol  (loss of propene)
→ C=C.CCCC#CC=O: activation energy 246 ± 2 kJ/mol, energy change 128 ± 2 kJ/mol  (loss of ethylene)
→ C/C=C(\C#CO)CCC: activation energy 332 ± 2 kJ/mol, energy change 69 ± 2 kJ/mol  ([1,5] hydrogen shift)